Isomers, calculated energies in kJ/mol (electronic energies, gas phase; best shapes found; from a machine-learned potential)

| isomer | energy |
|---|---|
| O=C(S)N[SiH2]S | 0 |
| OC(=S)N[SiH2]S | 3 ± 2 |
| N[SiH2]SC(=O)S | 25 ± 2 |
| OC1(S)N[SiH2]S1 | 123 ± 2 |
| OC1([S-])[NH2+][SiH2]S1 | 195 ± 2 |

| isomer | energy |
|---|---|
| SCC1CCCC1 | 0 |
| CCCCC1CS1 | 45 ± 2 |
| CCC/C=C/CS | 58 ± 2 |

| isomer | energy |
|---|---|
| C=C(C)/C(C)=C/C=[NH+]\[O-] | 0 |
| C=C(C)C1(C)C=CNO1 | 7 ± 3 |
| C=C(C)C1(C)C[C]NO1 | 85 ± 3 |

| isomer | energy |
|---|---|
| CCCC(C)/C(C)=C(/C)N | 0 |
| C[C@H]1C[C@@H](C)[C@]1(C)[C@H](C)N | 21 ± 3 |
| C=CC[C@@H](C)[C@H](C)[C@H](C)N | 37 ± 3 |
| C=CC[C@H](C)[C@@H](C)[C@H](C)N | 37 ± 3 |

| isomer | energy |
|---|---|
| C/C=C(\F)CC=O | 0 |
| C=CO/C(F)=C/C | 66 ± 2 |
| C=C[C-](F)/[O+]=C\C | 248 ± 9 |

| isomer | energy |
|---|---|
| C[C@H]1CN=C[C@H](C)C1 | 0 |
| CC/C=N/C=C(C)C | 49 ± 2 |
| CC/C=N\C=C(C)C | 65 ± 2 |
| C=C(C)/C=N\CCC | 90 ± 2 |

| isomer | energy |
|---|---|
| C=C1C(=S)[C@@H](C)C[C@@H]1C(C)=O | 0 |
| C/C(O)=C/C1=CCC(C)C1=S | 6 ± 3 |
| C=C(O)[C@H]1C[C@H](C)C(=S)C1=C | 48 ± 3 |
| C[C@H]1C[C@H]2C(=C[C@@]2(C)O)C1=S | 141 ± 3 |
| C=CC[C@H]1C(C=S)=C[C@@]1(C)O | 178 ± 3 |

| isomer | energy |
|---|---|
| CCCB(F)C(C)N=C=O | 0 |
| C=CB(CCC)NC(=O)F | 31 ± 3 |
| CCCB(N=C=O)C(C)F | 50 ± 3 |
| CCCB1OC(F)=NC1C | 58 ± 3 |
| C=CB(CCC)/N=C(\O)F | 132 ± 3 |
| CCCB1C(C)N1C(=O)F | 160 ± 3 |
| CCCB/C(C)=N/C(=O)F | 227 ± 3 |

| isomer | energy |
|---|---|
| C=C1CC(C)(F)NP1 | 0 |
| C=C(F)CC1(C)NP1 | 119 ± 2 |
| C[C@]1(F)C[C@@]2(C)PN12 | 126 ± 2 |
| C[C@H](F)C[C@]1(C)N=P1 | 126 ± 2 |
| CC1=[N+]([PH-])C(C)(F)C1 | 154 ± 2 |
| CC1=[PH]=NC(C)(F)C1 | 164 ± 2 |

| isomer | energy |
|---|---|
| C[C@]1(Cl)CCC(=O)[C@@H]1S | 0 |
| CC[C@](C)(Cl)[C@H]1SC1=O | 79 ± 3 |
| CCC(C)(Cl)C(S)=C=O | 90 ± 3 |
| CCC(C)(Cl)C(=S)C=O | 99 ± 3 |